Calculated reactions, lowest barriers found (gas phase, no zero-point energy; products apart; closed-shell steps only)

{"reactant": "CCOC(CCl)C(=N)F", "reactions_kcal_mol": [{"product": "CC=O.N/C(F)=C/CCl", "barrier": 60.0, "reaction_energy": 11.1, "error": 0.6, "type": "loss of acetaldehyde"}, {"product": "C=C.N=C(F)C(O)CCl", "barrier": 69.0, "reaction_energy": 16.2, "error": 0.6, "type": "loss of ethylene"}, {"product": "C[C@@H]1[NH2+][C-](F)[C@H](CCl)O1", "barrier": 69.7, "reaction_energy": 44.9, "error": 2.1}, {"product": "F.N=C1CCOC1CCl", "barrier": 81.7, "reaction_energy": 1.3, "error": 0.7, "type": "loss of hydrogen fluoride"}, {"product": "CCOC(=N)C(F)CCl", "barrier": 89.4, "reaction_energy": -4.5, "error": 0.6}, {"product": "CCOC(F)CCl.[C-]#[NH+]", "barrier": 89.5, "reaction_energy": 25.3, "error": 0.7}]}